Calculated reactions, lowest barriers found (gas phase, no zero-point energy; products apart; ±0.7 kcal/mol)

# CC(N)OC(=O)CCON
1. CC=N.NOCCC(=O)O; barrier 26.4 kcal/mol; energy change 17.8 kcal/mol
2. C=CN.NOCCC(=O)O; barrier 37.9 kcal/mol; energy change 20.8 kcal/mol
# CNC#CCBr
1. C=C=C(Br)NC; barrier 33.7 kcal/mol; energy change -1.7 kcal/mol
2. Br.C=C=C=NC; barrier 36.7 kcal/mol; energy change 19.8 kcal/mol
3. CN=C=C=CBr.[H][H]; barrier 88.4 kcal/mol; energy change 35.9 kcal/mol
# CCNCOC(C)=C=CN
1. C=NCC.CC(=O)/C=C/N; barrier 31.0 kcal/mol; energy change -15.0 kcal/mol
2. CCNC/C(=C\N)C(C)=O; barrier 42.5 kcal/mol; energy change -39.0 kcal/mol
3. CCNC/C(=C/N)C(C)=O; barrier 45.7 kcal/mol; energy change -39.6 kcal/mol
4. C=NCC.CC(O)=C=CN; barrier 50.0 kcal/mol; energy change 15.7 kcal/mol
5. CCN1COC(C)=CC1N; barrier 65.8 kcal/mol; energy change -28.1 kcal/mol
6. C=C.CC(=C=CN)OCN; barrier 76.1 kcal/mol; energy change 20.1 kcal/mol
7. C.CCNCOC#CC=N; barrier 92.0 kcal/mol; energy change 31.3 kcal/mol
# CNOC(C#N)=C(C)C
1. C=N.CC(C)C(=O)C#N; barrier 27.1 kcal/mol; energy change -21.9 kcal/mol
2. CC(C)=C=C=N.CN=O; barrier 63.1 kcal/mol; energy change 55.7 kcal/mol